Lowest calculated barriers found (electronic energies, gas phase; reactants and products apart; closed-shell steps only; machine-learned potential)

Reactions of C=C(CP)OC
1. COC1(C)CP1; barrier 56 ± 2 kcal/mol, reaction energy +1 ± 1 kcal/mol
2. COC1CPC1; barrier 67 ± 2 kcal/mol, reaction energy -2 ± 1 kcal/mol
3. C=C=CP.CO; barrier 78 ± 1 kcal/mol, reaction energy +34 ± 1 kcal/mol
4. C#CCP.CO; barrier 83 ± 1 kcal/mol, reaction energy +36 ± 1 kcal/mol
Reactions of COC(C)(OC)OCCO
1. C=C(OC)OC.OCCO; barrier 55 ± 1 kcal/mol, reaction energy +26 ± 1 kcal/mol
2. C=C(OC)OCCO.CO; barrier 62 ± 1 kcal/mol, reaction energy +26 ± 1 kcal/mol
3. COC(C)=O.COCCO; barrier 73 ± 1 kcal/mol, reaction energy -4 ± 1 kcal/mol
4. C=COC(C)(OC)OC.O; barrier 76 ± 1 kcal/mol, reaction energy +12 ± 1 kcal/mol
Reactions of CC[C@@]1(O)CC[C@H]1C
1. C/C=C(/O)CC.C=C; barrier 67 ± 2 kcal/mol, reaction energy +22 ± 1 kcal/mol
2. CCC1=C(C)CC1.O; barrier 73 ± 1 kcal/mol, reaction energy +16 ± 1 kcal/mol
3. CCCCC(=O)CC; barrier 73 ± 1 kcal/mol, reaction energy -15 ± 1 kcal/mol
4. C/C=C1\CCC1C.O; barrier 74 ± 1 kcal/mol, reaction energy +16 ± 1 kcal/mol
5. CCC(=O)C(C)CC; barrier 74 ± 1 kcal/mol, reaction energy -16 ± 1 kcal/mol
6. CC.CC1CCC1=O; barrier 88 ± 1 kcal/mol, reaction energy +11 ± 1 kcal/mol
Reactions of C=C(C)C1NN(C)C=C1C
1. C=C(C)[C-]1N[NH+](C)C=C1C; barrier 66 ± 1 kcal/mol, reaction energy +46 ± 1 kcal/mol
2. C#CC.CC1=CNN(C)C1; barrier 77 ± 1 kcal/mol, reaction energy +40 ± 1 kcal/mol
Reactions of CCCCC(=O)NC=N
1. C#N.CCCCC(=N)O; barrier 38 ± 1 kcal/mol, reaction energy +21 ± 1 kcal/mol
2. CCCC=C=O.N=CN; barrier 82 ± 1 kcal/mol, reaction energy +36 ± 1 kcal/mol
3. CCCCC=O.N=C=N; barrier 84 ± 1 kcal/mol, reaction energy +32 ± 1 kcal/mol
Reactions of C=C/C=N\C(=C)F
1. FC1=NC=CCC1; barrier 29 ± 1 kcal/mol, reaction energy -26 ± 1 kcal/mol
2. FC12CC=CN1C2; barrier 49 ± 2 kcal/mol, reaction energy +1 ± 1 kcal/mol
3. FC1=N[C@@H]2C[C@@H]2C1; barrier 53 ± 2 kcal/mol, reaction energy -14 ± 1 kcal/mol
Reactions of C[C@@H]1SC[C@H]2C=C1CN2C
1. C/C=C1/C=CN(C)C1.C=S; barrier 15 ± 1 kcal/mol, reaction energy 0 ± 1 kcal/mol
2. C=C1[C@H](C)SC[C@H]2[C@@H]1N2C; barrier 49 ± 2 kcal/mol, reaction energy -18 ± 1 kcal/mol
Reactions of CCON(C)/C(=C\O)CO
1. CC=O.CN=C(CO)CO; barrier 25 ± 1 kcal/mol, reaction energy -24 ± 1 kcal/mol
Reactions of C[C@@H]1NC(O)(O)[C@]1(C)N
1. C[C@H](N)[C@@](C)(N)C(=O)O; barrier 32 ± 1 kcal/mol, reaction energy -21 ± 1 kcal/mol
Reactions of C/C=C/C(=N)CC(C)O
1. C=C(N)/C=C/C.CC=O; barrier 33 ± 1 kcal/mol, reaction energy +19 ± 1 kcal/mol
2. C.C/C=C/C(=N)CC=O; barrier 91 ± 1 kcal/mol, reaction energy +17 ± 1 kcal/mol
Reactions of CC(O)CNBr.N=C=C=CC=O
1. CC(O)CN(Br)C(=N)/C=C\C=O; barrier 33 ± 1 kcal/mol, reaction energy -43 ± 1 kcal/mol
Reactions of CC(C=O)(N=N)SCC=N
1. C/C(=C\O)SCC=N.N#N; barrier 10 ± 1 kcal/mol, reaction energy -48 ± 1 kcal/mol
2. C/C(=C/O)SCC=N.N#N; barrier 13 ± 1 kcal/mol, reaction energy -51 ± 1 kcal/mol
3. C/C(=C\[O-])[SH+]CC=N.N#N; barrier 17 ± 1 kcal/mol, reaction energy -15 ± 1 kcal/mol
4. C/C(=C\[O-])[N+]#N.N=CCS; barrier 42 ± 1 kcal/mol, reaction energy +4 ± 1 kcal/mol